Isomers, calculated energies in kcal/mol (gas phase, no zero-point energy; best shapes found; ±0.6 kcal/mol)

CS/C(C)=N\C(=S)C(C)O < C=C(NC(=S)C(C)O)SC < CS/C(=N\C(C)=S)C(C)O < CS/C(C)=N\[C@]1(S)O[C@H]1C < CC#[N+][C@]([S-])(SC)[C@@H](C)O
0.0, 2.5, 3.0, 21.2, 44.2

CC(C)(F)CC(N)=S < CC(=N)SC(C)(C)F < C=C(N)SC(C)(C)F
0.0, 15.0, 20.2

C=NC(Br)(C=O)CC=O < C=NOC1CC(Br)=CO1 < BrC1=C[C@H]2ONC[C@@H]1O2 < C=NO/C=C/C(Br)C=O < C=NOC/C=C(/Br)C=O
0.0, 32.7, 33.4, 38.0, 40.7

C=C1CCP(O)N1 < CC1=NP(O)CC1 < C=C(CC)NP=O < C=C(CC)/N=P\O
0.0, 0.3, 3.5, 14.9